Lowest calculated barriers found (electronic energies, gas phase; relative to separate molecules; products apart, ions in contact; closed-shell steps only)

BrCCc1ccncc1.c1ccoc1
1. BrCCC1=C[C@H]2N=C[C@@H]1[C@@H]1C=CO[C@@H]12; barrier 38.0 ± 1.0 kcal/mol   reaction energy 9.2 ± 1.0 kcal/mol
2. BrC/C=C1/C=CN=C[C@H]1[C@@H]1CC=CO1; barrier 54.2 ± 1.0 kcal/mol   reaction energy 20.4 ± 1.0 kcal/mol
3. BrCCc1ccncc1C1C=CCO1; barrier 60.7 ± 1.0 kcal/mol   reaction energy -3.8 ± 1.0 kcal/mol
4. BrCCC1=CCN=CC1c1ccoc1; barrier 61.1 ± 1.1 kcal/mol   reaction energy 7.7 ± 1.0 kcal/mol
5. BrC[C@H](c1ccncc1)[C@H]1C=CCO1; barrier 63.9 ± 1.0 kcal/mol   reaction energy -4.7 ± 1.0 kcal/mol
6. Br[C@H](Cc1ccncc1)[C@H]1C=CCO1; barrier 66.8 ± 1.0 kcal/mol   reaction energy -6.2 ± 1.0 kcal/mol
7. BrCCC1C=CN(c2ccoc2)C=C1; barrier 83.8 ± 1.1 kcal/mol   reaction energy 12.2 ± 1.0 kcal/mol

CC(Br)Oc1ccccc1.c1ccoc1
1. C[C@H](Br)OC1=C[C@H]2C=C[C@@H]1[C@H]1C=CO[C@@H]21; barrier 42.7 ± 1.1 kcal/mol   reaction energy 12.8 ± 1.1 kcal/mol
2. C[C@H](Br)OC1=C[C@H]2[C@@H](C=C1)[C@H]1C=C[C@@H]2O1; barrier 43.5 ± 1.1 kcal/mol   reaction energy 18.6 ± 1.1 kcal/mol
3. CC(Br)OC1(c2ccoc2)C=CCC=C1; barrier 65.5 ± 1.1 kcal/mol   reaction energy 10.6 ± 1.1 kcal/mol

Fc1ccc(CCBr)cc1.c1ccoc1
1. FC1=C[C@H]2C(CCBr)=C[C@@H]1[C@@H]1C=CO[C@@H]12; barrier 41.8 ± 1.1 kcal/mol   reaction energy 13.9 ± 1.1 kcal/mol
2. FC1=C[C@H]2C(CCBr)=C[C@@H]1[C@H]1OC=C[C@H]12; barrier 43.2 ± 1.1 kcal/mol   reaction energy 14.3 ± 1.1 kcal/mol
3. FC1=CC(c2ccco2)C(CCBr)=CC1; barrier 59.6 ± 1.1 kcal/mol   reaction energy 5.5 ± 1.1 kcal/mol
4. FC1=CCC(CCBr)=CC1c1ccco1; barrier 60.5 ± 1.1 kcal/mol   reaction energy 7.5 ± 1.1 kcal/mol
5. F[C@@]1(c2ccoc2)C=C[C@@H](CCBr)C=C1; barrier 64.8 ± 1.2 kcal/mol   reaction energy 10.0 ± 1.1 kcal/mol

CC(Br)CCl.c1ccoc1
1. CC(Br)Cc1ccco1.Cl; barrier 60.9 ± 0.7 kcal/mol   reaction energy -9.6 ± 0.7 kcal/mol
2. C[C@H](Br)[C@H](Cl)[C@@H]1C=CCO1; barrier 62.7 ± 0.7 kcal/mol   reaction energy -4.5 ± 0.7 kcal/mol
3. C[C@](Br)(CCl)[C@H]1C=CCO1; barrier 62.7 ± 0.7 kcal/mol   reaction energy -5.0 ± 0.7 kcal/mol
4. C[C@H](Br)[C@H](Cl)[C@H]1C=CCO1; barrier 65.4 ± 0.7 kcal/mol   reaction energy -4.4 ± 0.7 kcal/mol
5. C[C@](Br)(CCl)[C@@H]1C=CCO1; barrier 65.8 ± 0.7 kcal/mol   reaction energy -5.7 ± 0.7 kcal/mol
6. ClC[C@H](Br)C[C@H]1C=CCO1; barrier 67.8 ± 0.7 kcal/mol   reaction energy -3.2 ± 0.7 kcal/mol
7. ClC[C@H](Br)C[C@@H]1C=CCO1; barrier 68.3 ± 0.7 kcal/mol   reaction energy -2.5 ± 0.7 kcal/mol

C=CC(C)Br.NN
1. C/C=C\C[NH2+]N.[Br-]; barrier 23.0 ± 0.5 kcal/mol   reaction energy -13.7 ± 0.5 kcal/mol
2. C=CC(C)[NH2+]N.[Br-]; barrier 40.4 ± 0.5 kcal/mol   reaction energy -16.1 ± 0.6 kcal/mol
3. C[C@@H](Br)[C@H](C)NN; barrier 52.8 ± 0.5 kcal/mol   reaction energy -24.4 ± 0.5 kcal/mol

C#CCCCBr.NN
1. C#CCCC[NH2+]N.[Br-]; barrier 48.9 ± 0.6 kcal/mol   reaction energy -12.1 ± 0.6 kcal/mol

CC(C)(C)CCBr.NN
1. CC(C)(C)CC[NH2+]N.[Br-]; barrier 45.5 ± 0.7 kcal/mol   reaction energy -14.4 ± 0.7 kcal/mol

CC(=O)OCCBr.NN
1. CC(=O)NN.OCCBr; barrier 35.4 ± 0.6 kcal/mol   reaction energy -4.6 ± 0.6 kcal/mol
2. C.NNC(=O)OCCBr; barrier 71.3 ± 0.7 kcal/mol   reaction energy -12.1 ± 0.6 kcal/mol